Calculated reactions, lowest barriers found (gas phase, no zero-point energy; reactants and products apart; closed-shell steps only; machine-learned potential)

C[Si](C)(C)C(C=O)CCCO
- C[Si](C)(C)O/C=C/CCCO: barrier 155 ± 3 kJ/mol; reaction energy -59 ± 3 kJ/mol
- CCCO.C[Si](C)(C)C=C=O: barrier 354 ± 3 kJ/mol; reaction energy 58 ± 3 kJ/mol
- C=[Si](C)C.O=CCCCCO: barrier 390 ± 3 kJ/mol; reaction energy 230 ± 3 kJ/mol
- C=CO.CC(C=O)[Si](C)(C)C: barrier 390 ± 10 kJ/mol; reaction energy 82 ± 3 kJ/mol

O=CC(CO)CCO
- OC[C@H]1CCO[C@H]1O: barrier 147 ± 1 kJ/mol; reaction energy -39 ± 1 kJ/mol
- OC[C@H]1CCO[C@@H]1O: barrier 152 ± 1 kJ/mol; reaction energy -33 ± 1 kJ/mol
- C=O.O/C=C\CCO: barrier 166 ± 1 kJ/mol; reaction energy 101 ± 1 kJ/mol
- C=O.O/C=C/CCO: barrier 168 ± 1 kJ/mol; reaction energy 115 ± 1 kJ/mol
- OCC[C@H]1CO[C@@H]1O: barrier 221 ± 2 kJ/mol; reaction energy 48 ± 1 kJ/mol
- C=C(C=O)CCO.O: barrier 247 ± 1 kJ/mol; reaction energy 27 ± 1 kJ/mol
- C=CC(C=O)CO.O: barrier 291 ± 1 kJ/mol; reaction energy 46 ± 1 kJ/mol
- C=O.O=CCCCO: barrier 381 ± 1 kJ/mol; reaction energy 76 ± 1 kJ/mol
- C=O.CC(C=O)CO: barrier 385 ± 1 kJ/mol; reaction energy 70 ± 1 kJ/mol

CP(C)CC(C=O)CCl
- C=C(C=O)CP(C)C.Cl: barrier 256 ± 3 kJ/mol; reaction energy 50 ± 3 kJ/mol
- CP(C)C/C(=C\O)CCl: barrier 302 ± 3 kJ/mol; reaction energy 13 ± 3 kJ/mol
- CP(C)CC(Cl)CC=O: barrier 317 ± 3 kJ/mol; reaction energy -1 ± 3 kJ/mol
- C=O.CP(C)/C=C/CCl: barrier 336 ± 3 kJ/mol; reaction energy 125 ± 3 kJ/mol
- CP(C)C.O=C=CCCl: barrier 352 ± 9 kJ/mol; reaction energy 92 ± 3 kJ/mol
- C.C/P=C/C(C=O)CCl: barrier 387 ± 3 kJ/mol; reaction energy 106 ± 3 kJ/mol
- C=CCCl.CPC.[C-]#[O+]: barrier 451 ± 9 kJ/mol; reaction energy 122 ± 3 kJ/mol

C=CO.O=C(CCCl)OO
- O=C(O)CCCl.OC1CO1: barrier 72 ± 3 kJ/mol; reaction energy -207 ± 3 kJ/mol
- O=CCC(O)(CCCl)OO: barrier 103 ± 3 kJ/mol; reaction energy -33 ± 3 kJ/mol
- O=CCOC(CCCl)OO: barrier 286 ± 3 kJ/mol; reaction energy 27 ± 3 kJ/mol

C=C(C)[C@]1(C)OCC[C@@]1(C)N
- C=C(C)C(=C)C(C)(N)CCO: barrier 283 ± 3 kJ/mol; reaction energy 60 ± 3 kJ/mol
- C=C(C)C1(C)OCCC1=C.N: barrier 311 ± 3 kJ/mol; reaction energy 65 ± 3 kJ/mol
- C=C(C)C(C)(OCC)C(C)=N: barrier 429 ± 3 kJ/mol; reaction energy 37 ± 3 kJ/mol

CC[C@](O)(S)[C@@H](O)F
- CCC(=S)C(O)F.O: barrier 163 ± 2 kJ/mol; reaction energy 63 ± 2 kJ/mol
- CCC(=O)C(O)F.S: barrier 207 ± 2 kJ/mol; reaction energy 50 ± 2 kJ/mol
- CCC(O)(S)C=O.F: barrier 218 ± 2 kJ/mol; reaction energy 57 ± 2 kJ/mol
- CC[C@@]1(S)O[C@H]1F.O: barrier 253 ± 2 kJ/mol; reaction energy 133 ± 2 kJ/mol
- CC/C(O)=C(/O)F.S: barrier 268 ± 3 kJ/mol; reaction energy 119 ± 2 kJ/mol
- CC.OC(=S)C(O)F: barrier 339 ± 2 kJ/mol; reaction energy 59 ± 2 kJ/mol